Loss of water, calculated (electronic energies, gas phase; products apart; closed-shell steps only; machine-learned potential)

barrier, reaction energy in kcal/mol
CC/C(N)=N/C(N)O | CCC(=N)/N=C/N.O | 27 ± 1 | 12 ± 1
CNC(=C=C1CN1)CNO | CNC(=C=C1CN1)C=N.O | 58 ± 1 | -30 ± 1
CCN(O)C(O)Br | C/C=N/C(O)Br.O | 61 ± 1 | -23 ± 1
O/N=C/C=C/CCl | N#C/C=C/CCl.O | 64 ± 1 | -28 ± 1
CC(=O)/C=C/C=N\CO | C=NC=C=CC(C)=O.O | 68 ± 1 | 27 ± 1
CC[C@](C)(O)[C@H]1CO1 | C/C=C(/C)C1CO1.O | 75 ± 1 | 17 ± 1
C[C@H](F)C[C@@H](O)F | CC(F)/C=C/F.O | 81 ± 1 | 25 ± 1
C/C=C(\S)C(O)S | C=C/C(S)=C/S.O | 82 ± 1 | 11 ± 1
C=C(N)[C@H]1N[C@@H]1O | C=C(N)C1=CN1.O | 84 ± 1 | 53 ± 1
COC[C@](C)(OC)[C@@H](C)O | CO[C@@]1(C)COC[C@@H]1C.O | 102 ± 2 | -5 ± 1